Calculated reactions (electronic energies, gas phase; reactants and products apart; closed-shell steps only; machine-learned potential)

reactant: O=C/[C:1](O)=C\[CH2:2][Br:3]
product: O=C[C:1](O)(C=[CH2:2])[Br:3]
bonds: broken C2-Br3; formed C1-Br3
barrier: 1.50 ± 0.02 eV
reaction energy: 0.17 ± 0.02 eV

reactant: BrC/[CH:4]=C(\[CH:2]=[O:1])[OH:3]
product: BrC[C@@H:4]1C(=[O:3])[C@H:2]1[OH:1]
bonds: broken O3-H5; formed O1-H5, C2-C4
barrier: 1.72 ± 0.02 eV
reaction energy: 1.44 ± 0.02 eV

reactant: O/C(C=[O:1])=C/[CH2:2]Br
product: OC(=C/[OH:1])/C=[CH:2]/Br
bonds: broken C2-H3; formed O1-H3
barrier: 1.84 ± 0.02 eV
reaction energy: 0.69 ± 0.02 eV

reactant: O=C/C(=C\[CH2:2][Br:3])[OH:1]
product: O=CC(C=[CH2:2])=[O:1].[BrH:3]
bonds: broken O1-H4, C2-Br3; formed Br3-H4
barrier: 2.14 ± 0.02 eV
reaction energy: 0.76 ± 0.02 eV

reactant: O=C/C([OH:1])=[CH:2]\CBr
product: O=CC(=[O:1])[CH2:2]CBr
bonds: broken O1-H3; formed C2-H3
barrier: 2.91 ± 0.02 eV
reaction energy: -0.10 ± 0.02 eV

reactant: CN1O[CH:1]=[C:2]1F.O[C:3]1=C([OH:4])NC1
product: CN1O[C@H:1]([C@@:3]2(O)CNC2=[O:4])[C@H:2]1F
bonds: broken O4-H5; formed C1-C3, C2-H5
barrier: 0.63 ± 0.04 eV
reaction energy: -3.15 ± 0.04 eV

reactant: CN1O[CH:1]=[C:2]1F.O[C:3]1=C([OH:4])NC1
product: CN1O[CH2:1][C@:2]1(F)[C@@:3]1(O)CNC1=[O:4]
bonds: broken O4-H5; formed C1-H5, C2-C3
barrier: 1.02 ± 0.04 eV
reaction energy: -3.23 ± 0.04 eV

reactant: C=C[C:1](C=N)([CH3:2])[Cl:3]
product: C=C[C:1](C=N)=[CH2:2].[ClH:3]
bonds: broken C1-Cl3, C2-H4; formed Cl3-H4
barrier: 2.15 ± 0.02 eV
reaction energy: 0.64 ± 0.02 eV

reactant: C[C:2](C=[CH2:1])([Cl:3])[CH:4]=[NH:5]
product: C[C:2]1=C[CH2:1][NH:5][CH:4]1[Cl:3]
bonds: broken C2-Cl3; formed C1-N5, Cl3-C4
barrier: 2.39 ± 0.02 eV
reaction energy: -0.62 ± 0.02 eV

reactant: C=[CH:1][C:2](C)(C=N)[Cl:3]
product: C=[C:1]=[C:2](C)C=N.[ClH:3]
bonds: broken C1-H4, C2-Cl3; formed Cl3-H4
barrier: 2.60 ± 0.09 eV
reaction energy: 1.04 ± 0.02 eV

reactant: C=C[C:1](C)([Cl:2])[CH:3]=N
product: C=C[C:1](C)=[C:3]=N.[ClH:2]
bonds: broken C1-Cl2, C3-H4; formed Cl2-H4
barrier: 2.64 ± 0.09 eV
reaction energy: 0.86 ± 0.02 eV

reactant: C[C:3](Cl)(C=[NH:4])[CH:2]=[CH2:1]
product: C/[C:3](Cl)=C\[NH2:4].[CH:1]#[CH:2]
bonds: broken C1-H5, C2-C3; formed N4-H5
barrier: 2.90 ± 0.02 eV
reaction energy: 1.76 ± 0.02 eV

reactant: FC(Cl)CC[CH3:3].O=[C:1]=[C:2]1SC1F
product: O=[CH:1][C@@:2]1([CH2:3]CC[C@@H](F)Cl)S[C@@H]1F
bonds: broken C3-H4; formed C1-H4, C2-C3
barrier: 2.28 ± 0.09 eV
reaction energy: -1.75 ± 0.04 eV

reactant: FC(Cl)CC[CH3:3].O=C=[C:1]1C(F)[S:2]1
product: O=C=[C:1]([C@@H](F)[SH:2])[CH2:3]CC[C@@H](F)Cl
bonds: broken C1-S2, C3-H4; formed C1-C3, S2-H4
barrier: 2.71 ± 0.10 eV
reaction energy: -1.54 ± 0.04 eV

reactant: NC1=C[CH:1](F)[NH+:2]1[BH-]1CCC1
product: NC(/C=[CH:1]/F)=[NH+:2]/[BH-]1CCC1
bonds: broken C1-N2
barrier: 1.14 ± 0.03 eV
reaction energy: -0.74 ± 0.03 eV

reactant: CCN(C=[CH2:1])C(=O)C=[NH:2]
product: CC[N+]1=C[CH2:1][NH:2]C=C1[O-]
bonds: formed C1-N2
barrier: 1.65 ± 0.03 eV
reaction energy: 1.06 ± 0.03 eV

reactant: CC[N:2](C=[CH2:1])[C:3](=O)C=[NH:4]
product: CC/[N:2]=C/[CH2:1][NH:4]C=[C:3]=O
bonds: broken N2-C3; formed C1-N4
barrier: 2.62 ± 0.09 eV
reaction energy: 1.13 ± 0.03 eV

reactant: CCN(C(=O)[CH:3]=N)[CH:2]=[CH2:1]
product: CCN1C(=O)[C:3](=N)[CH:2]1[CH3:1]
bonds: broken C3-H4; formed C1-H4, C2-C3
barrier: 3.59 ± 0.03 eV
reaction energy: -0.19 ± 0.03 eV

reactant: OC/[C:2](C[CH:3]=[S:4])=N/[CH2:1]O
product: OC[C:2]1(/N=[CH:1]/O)C[CH2:3][S:4]1
bonds: broken C1-H5; formed C2-S4, C3-H5
barrier: 1.43 ± 0.03 eV
reaction energy: -0.72 ± 0.03 eV

reactant: OC/C(C[CH:2]=S)=N/[CH2:1]O
product: OCC(C[CH2:2][S-])=[N+]=[CH:1]O
bonds: broken C1-H3; formed C2-H3
barrier: 1.64 ± 0.09 eV
reaction energy: 1.45 ± 0.09 eV

reactant: OC/C(CC=S)=[N:3]/[CH2:2][OH:1]
product: OCC(CC=S)=[NH:3].[O:1]=[CH2:2]
bonds: broken O1-H4, C2-N3; formed N3-H4
barrier: 2.17 ± 0.03 eV
reaction energy: 0.72 ± 0.03 eV

reactant: OC/N=C(/CO)[CH2:1]C=[S:2]
product: OC/N=C(CO)\[CH:1]=C/[SH:2]
bonds: broken C1-H3; formed S2-H3
barrier: 2.50 ± 0.03 eV
reaction energy: -0.04 ± 0.03 eV

reactant: O[CH2:1]/N=C(\CC=S)[CH2:2][OH:3]
product: O/[CH:1]=N/C(CC=S)=[CH2:2].[OH2:3]
bonds: broken C1-H4, C2-O3; formed O3-H4
barrier: 3.95 ± 0.03 eV
reaction energy: -0.02 ± 0.03 eV

reactant: C=C(ON)[CH:1]([CH3:2])[F:3]
product: C=C(ON)[CH:1]=[CH2:2].[FH:3]
bonds: broken C1-F3, C2-H4; formed F3-H4
barrier: 2.57 ± 0.02 eV
reaction energy: 0.52 ± 0.02 eV

reactant: C[CH:2](C(ON)=[CH2:1])[F:3]
product: C/[CH:2]=C(\ON)[CH2:1][F:3]
bonds: broken C2-F3; formed C1-F3
barrier: 3.02 ± 0.02 eV
reaction energy: 0.15 ± 0.02 eV

reactant: CC(F)[C:2](=[CH2:1])[O:3]N
product: CC(F)[C:2]#[CH:1].N[OH:3]
bonds: broken C1-H4, C2-O3; formed O3-H4
barrier: 3.45 ± 0.02 eV
reaction energy: 1.50 ± 0.02 eV